Computed reactions, easiest found (electronic energies, gas phase; reactants and products apart; closed-shell steps only)

Start: C=C(P)/C=C/S.FC1=CC(Cl)O1
  C=C(P)[C@H](C=S)[C@]1(F)C[C@@H](Cl)O1   ΔE -34.9 ± 0.8 kcal/mol; Ea = 19.6 ± 0.8 kcal/mol
  F[C@]12O[C@@H](Cl)[C@H]1CC(P)=C[C@@H]2S   ΔE -58.2 ± 0.8 kcal/mol; Ea = 21.4 ± 0.8 kcal/mol
  F[C@]12CC(P)=C[C@@H](S)[C@H]1[C@H](Cl)O2   ΔE -60.1 ± 0.8 kcal/mol; Ea = 21.9 ± 0.8 kcal/mol
  F[C@]12CC(P)=C[C@@H](S)[C@H]1[C@@H](Cl)O2   ΔE -57.9 ± 0.8 kcal/mol; Ea = 23.5 ± 0.8 kcal/mol
  C=C(P)[C@H](C=S)[C@@]1(F)C[C@@H](Cl)O1   ΔE -35.2 ± 0.8 kcal/mol; Ea = 24.0 ± 0.8 kcal/mol
  F[C@]1(CC(=P)/C=C/S)C[C@H](Cl)O1   ΔE -44.3 ± 0.8 kcal/mol; Ea = 25.6 ± 0.9 kcal/mol
  F[C@H]1O[C@H](Cl)[C@@H]1CC(=P)/C=C/S   ΔE -40.3 ± 0.8 kcal/mol; Ea = 30.5 ± 0.8 kcal/mol


Start: C=C/C=N/CP.O=NSC1CN1
  C=C/C=N/C[PH]#[N+][O-].SC1CN1   ΔE -0.1 ± 2.2 kcal/mol; Ea = 36.7 ± 0.8 kcal/mol
  C=C[C@H](/N=C/P)N(O)S[C@@H]1CN1   ΔE -8.3 ± 0.8 kcal/mol; Ea = 42.5 ± 0.9 kcal/mol
  C[C@H](/C=N/CP)N1C[C@@H]1SN=O   ΔE -20.9 ± 0.8 kcal/mol; Ea = 55.2 ± 0.8 kcal/mol


Start: C=C1[C@H](CF)N[C@@H]1OC
  C=O.CC1=CNC1CF   ΔE +15.1 ± 0.6 kcal/mol; Ea = 55.8 ± 0.6 kcal/mol
  COCC1=CNC1CF   ΔE +6.9 ± 0.6 kcal/mol; Ea = 63.6 ± 0.7 kcal/mol
  C=C1C[C@H](F)N[C@@H]1OC   ΔE -28.2 ± 0.6 kcal/mol; Ea = 80.2 ± 0.6 kcal/mol


Start: CNNC#CC=C(C)C
  C=N.CC(C)=CC=C=N   ΔE -16.2 ± 0.6 kcal/mol; Ea = 33.9 ± 0.6 kcal/mol
  CNN=C=C=CC(C)C   ΔE -0.3 ± 0.6 kcal/mol; Ea = 68.4 ± 0.7 kcal/mol


Start: C=CC(N)(O)NC
  C=CC(N)=O.CN   ΔE -2.4 ± 0.5 kcal/mol; Ea = 35.6 ± 0.5 kcal/mol
  C=CC(=N)NC.O   ΔE +3.3 ± 0.5 kcal/mol; Ea = 39.0 ± 0.5 kcal/mol
  C=CC(=O)NC.N   ΔE -8.0 ± 0.5 kcal/mol; Ea = 39.1 ± 0.5 kcal/mol
  C=C/C(N)=N\C.O   ΔE +5.7 ± 0.5 kcal/mol; Ea = 41.5 ± 0.5 kcal/mol
  C=C/C(N)=N/C.O   ΔE +3.8 ± 0.5 kcal/mol; Ea = 43.4 ± 0.5 kcal/mol
  C/C=C(/N)O.C=N   ΔE +17.7 ± 0.5 kcal/mol; Ea = 57.2 ± 0.5 kcal/mol
  C=C.CNC(N)=O   ΔE -8.8 ± 0.5 kcal/mol; Ea = 65.2 ± 0.5 kcal/mol


Start: ClC1=NCC1Cl.N/C=C(\F)NO
  N[C@H](/C(F)=N\O)[C@]1(Cl)NC[C@H]1Cl   ΔE -32.8 ± 0.8 kcal/mol; Ea = 18.7 ± 0.9 kcal/mol
  Cl.ON/C(F)=C/NC1=NCC1Cl   ΔE -12.7 ± 0.8 kcal/mol; Ea = 27.1 ± 0.8 kcal/mol
  N=C[C@](F)(NO)[C@]1(Cl)NC[C@H]1Cl   ΔE -24.4 ± 0.8 kcal/mol; Ea = 28.5 ± 0.8 kcal/mol
  NC[C@](F)(NO)[C@]1(Cl)N=C[C@H]1Cl   ΔE -21.2 ± 0.8 kcal/mol; Ea = 37.7 ± 0.8 kcal/mol
  N=C[C@](F)(NO)N1C[C@@H](Cl)[C@@H]1Cl   ΔE -25.6 ± 0.8 kcal/mol; Ea = 40.6 ± 0.9 kcal/mol


Start: C=CC(COC)N=C=O
  C=C/C=C/OC.N#CO   ΔE +35.3 ± 0.6 kcal/mol; Ea = 62.3 ± 0.6 kcal/mol
  COCC1=NC(=O)CC1   ΔE -11.2 ± 0.6 kcal/mol; Ea = 64.6 ± 0.6 kcal/mol
  C=C=CCOC.N#CO   ΔE +54.5 ± 0.7 kcal/mol; Ea = 75.9 ± 0.6 kcal/mol
  C=CC1COCN1C=O   ΔE -3.0 ± 0.6 kcal/mol; Ea = 86.2 ± 0.7 kcal/mol
  C#C.COC/C=N\C=O   ΔE +58.2 ± 0.6 kcal/mol; Ea = 88.6 ± 0.7 kcal/mol
  C=C/C(COC)=N\[C]O   ΔE +50.2 ± 0.6 kcal/mol; Ea = 93.7 ± 0.7 kcal/mol


Start: CB(O)C(S)C(=N)SS
  CB(O)C(S)C(N)=S=S   ΔE -7.1 ± 0.7 kcal/mol; Ea = 4.5 ± 0.7 kcal/mol
  CB=O.N/C(=C\S)SS   ΔE +12.7 ± 0.6 kcal/mol; Ea = 31.3 ± 0.7 kcal/mol
  CB(O)SSC(=N)CS   ΔE -12.5 ± 0.6 kcal/mol; Ea = 50.7 ± 0.6 kcal/mol
  CBO.N=C(C=S)SS   ΔE +36.4 ± 0.6 kcal/mol; Ea = 55.9 ± 0.6 kcal/mol
  CB(O)C(SS)C(=N)S   ΔE -0.4 ± 0.6 kcal/mol; Ea = 66.2 ± 0.7 kcal/mol
  CB(O)/C(S)=C(\N)SS   ΔE -1.2 ± 0.6 kcal/mol; Ea = 75.0 ± 0.7 kcal/mol


Start: CC(=N)/C=C(/C)N
  CC1=CC(C)(N)N1   ΔE +28.1 ± 0.5 kcal/mol; Ea = 68.9 ± 0.5 kcal/mol
  CC(=N)CC(C)=N   ΔE +7.3 ± 0.5 kcal/mol; Ea = 69.2 ± 0.5 kcal/mol
  C=C(N)/C=C(/C)N   ΔE +9.7 ± 0.5 kcal/mol; Ea = 69.8 ± 0.5 kcal/mol
  C=C(C)N.CC#N   ΔE +16.3 ± 0.5 kcal/mol; Ea = 78.8 ± 0.5 kcal/mol
  C.CC(=N)C=C=N   ΔE +34.4 ± 0.5 kcal/mol; Ea = 85.2 ± 0.5 kcal/mol
  C.C/C(N)=C/C#N   ΔE +7.1 ± 0.5 kcal/mol; Ea = 101.4 ± 0.5 kcal/mol


Start: C=CSSC=C.CC(Br)OC=N
  C=CSSCC/N=C\OC(C)Br   ΔE -16.1 ± 0.8 kcal/mol; Ea = 58.5 ± 0.8 kcal/mol
  C=CSS[C@H](C[C@H](C)Br)OC=N   ΔE -24.3 ± 0.8 kcal/mol; Ea = 62.0 ± 0.8 kcal/mol
  C=CSS[C@H](C)[C@](C)(Br)OC=N   ΔE -23.3 ± 0.8 kcal/mol; Ea = 86.5 ± 0.9 kcal/mol


Start: CCC/N=C(\C)C(N)SC
  C=S.CCCN/C(C)=C\N   ΔE +31.7 ± 0.7 kcal/mol; Ea = 40.3 ± 0.7 kcal/mol
  CCCN/C(C)=C(/N)SC   ΔE +3.4 ± 0.7 kcal/mol; Ea = 61.6 ± 0.7 kcal/mol
  C=C.C=N[C@H](C)[C@H](N)SC   ΔE +32.6 ± 0.7 kcal/mol; Ea = 63.1 ± 0.7 kcal/mol
  C=NC(=C)C(N)SC.CC   ΔE +29.6 ± 0.7 kcal/mol; Ea = 83.6 ± 0.7 kcal/mol